Addition: 10 computed examples (gas phase, no zero-point energy; relative to separate molecules; closed-shell steps only; from a machine-learned potential)

barrier, reaction energy in kJ/mol
C#CC(C)=O.C=CN(C)C → CC([O-])=C=CCC=[N+](C)C: 80 ± 3, 41 ± 3
C#CCC#C.C=CC(=C)C → C#CC=C=CC(C)(C)C=C: 150 ± 2, -106 ± 2
C#CS(C)(=O)=O.CP(C)C → CP(C)CC=C=S(C)(=O)O: 238 ± 3, 31 ± 3
BO.C#CCC → CC/C=C/BO: 60 ± 2, -206 ± 2
C#CC(=O)OC.CBC → C=C(B(C)C)C(=O)OC: 22 ± 3, -229 ± 3
C#C.CP(C)C → C=CCP(C)C: 318 ± 9, -158 ± 2
C#COC(C)=O.C=CO → C#COC(C)(O)CC=O: 90 ± 2, -55 ± 2
BrCCC1CC1.C#CC(=O)CF → OC(=C=CC(CBr)C1CC1)CF: 274 ± 4, -79 ± 4
C#CC1(F)C=C1.C=C1COC1S → C#C[C@]1(F)C[C@H]1CC1=C(S)OC1: 111 ± 4, -183 ± 4
C#Cc1ccccc1.c1c[nH]cn1 → C=C(c1ccccc1)n1ccnc1: 217 ± 4, -145 ± 4